Computed reactions, easiest found (gas phase, electronic energies; products apart; from a machine-learned potential)

Reactions of CC[C@](Br)(C=O)[C@H]1C[C@H]1Cl
1. Br.C/C=C(/C=O)[C@H]1C[C@H]1Cl; ΔE 15.9 ± 0.8 kcal/mol; Ea = 49.6 ± 0.7 kcal/mol
2. Br.CC/C(C=O)=C1\CC1Cl; ΔE 23.1 ± 0.7 kcal/mol; Ea = 54.5 ± 0.7 kcal/mol
3. CC/C(C=O)=C\C(Cl)CBr; ΔE -13.6 ± 0.7 kcal/mol; Ea = 55.3 ± 2.2 kcal/mol
4. Br.CCC(=C=O)[C@H]1C[C@H]1Cl; ΔE 17.8 ± 0.7 kcal/mol; Ea = 61.0 ± 2.1 kcal/mol
5. C=C(CCl)C(Br)(C=O)CC; ΔE -8.0 ± 0.7 kcal/mol; Ea = 73.4 ± 0.7 kcal/mol
6. CC/C(Br)=C\O.ClC1C=C1; ΔE 53.3 ± 0.7 kcal/mol; Ea = 75.0 ± 0.7 kcal/mol
7. CCC(Br)(C=O)C1C=C1.Cl; ΔE 38.6 ± 0.7 kcal/mol; Ea = 80.4 ± 0.7 kcal/mol